Computed reactant, transition state and product (electronic energies, gas phase; machine-learned potential, ±0.03 eV)

CC/C(C)=C(\O)[SiH2]C → CCC(C)C(=O)[SiH2]C ([1,3] hydrogen shift)

Reactant (Å):
C 0.243 0.136 2.971
C 0.762 -0.674 1.782
C 0.374 -0.063 0.460
C 1.357 0.918 -0.109
C -0.787 -0.345 -0.154
O -1.705 -1.241 0.368
Si -1.359 0.346 -1.802
C -0.367 -0.360 -3.215
H 0.601 1.164 2.917
H 0.576 -0.290 3.916
H -0.846 0.171 2.973
H 1.850 -0.735 1.833
H 0.411 -1.708 1.860
H 1.595 1.693 0.623
H 0.986 1.419 -1.002
H 2.295 0.420 -0.365
H -1.365 -1.591 1.197
H -2.783 -0.005 -1.952
H -1.235 1.819 -1.797
H -0.469 -1.445 -3.241
H 0.692 -0.123 -3.109
H -0.712 0.037 -4.169

Transition state (Å), 2.80 eV above it:
C 0.848 -0.350 2.905
C 0.572 -0.771 1.466
C -0.160 0.309 0.654
C 0.719 1.474 0.262
C -1.181 -0.140 -0.230
O -2.165 -0.639 0.460
Si -1.374 0.017 -2.112
C 0.102 -0.663 -3.016
H 1.381 0.599 2.946
H 1.454 -1.094 3.422
H -0.088 -0.228 3.450
H 1.525 -0.988 0.967
H -0.010 -1.693 1.464
H 0.950 2.091 1.130
H 0.233 2.121 -0.468
H 1.674 1.138 -0.156
H -1.445 -0.016 1.337
H -2.615 -0.680 -2.487
H -1.521 1.464 -2.377
H 0.213 -1.731 -2.836
H 1.020 -0.165 -2.702
H -0.016 -0.511 -4.089

Product (Å), at -0.16 eV:
C 1.221 -0.333 2.451
C 0.360 -0.726 1.257
C -0.651 0.358 0.858
C 0.019 1.655 0.418
C -1.545 -0.220 -0.229
O -2.574 -0.801 0.074
Si -1.103 -0.117 -2.104
C 0.563 -0.869 -2.490
H 1.872 0.509 2.223
H 1.851 -1.165 2.761
H 0.594 -0.053 3.297
H 1.000 -0.959 0.400
H -0.195 -1.635 1.494
H 0.566 2.106 1.242
H -0.714 2.382 0.070
H 0.730 1.479 -0.392
H -1.306 0.545 1.713
H -2.179 -0.841 -2.801
H -1.116 1.303 -2.520
H 0.618 -1.898 -2.138
H 1.375 -0.307 -2.028
H 0.726 -0.870 -3.567

Changing bonds at start, saddle and product (Å; atoms numbered as listed): O6–H17 0.96, 1.29, 2.47; C3–H17 2.43, 1.49, 1.09


CNO[C@@H](Br)[C@H](Cl)ON(C)C → C=NC.CNO[C@@H](Br)[C@@H](O)Cl

Reactant (Å):
C 1.513 3.011 -0.781
N 1.599 2.438 0.553
O 0.495 1.511 0.629
C 0.778 0.565 1.581
Br 0.579 1.345 3.388
C -0.226 -0.566 1.404
Cl 0.084 -1.850 2.627
O -0.055 -1.049 0.125
N -1.263 -1.726 -0.298
C -0.873 -3.103 -0.560
C -1.646 -1.048 -1.526
H 0.526 3.423 -1.005
H 1.757 2.244 -1.510
H 2.258 3.802 -0.838
H 1.343 3.150 1.233
H 1.810 0.228 1.534
H -1.246 -0.229 1.570
H -0.534 -3.558 0.365
H -1.756 -3.630 -0.917
H -0.081 -3.166 -1.314
H -2.539 -1.536 -1.911
H -1.875 -0.010 -1.304
H -0.851 -1.091 -2.278

Transition state (Å), 2.48 eV above it:
C -2.934 -2.296 -0.144
N -1.501 -2.229 -0.400
O -1.152 -0.829 -0.422
C -0.539 -0.525 -1.618
Br -1.861 -0.475 -3.082
C 0.097 0.855 -1.434
Cl 0.930 1.328 -2.972
O 0.967 0.881 -0.399
N 1.723 2.058 1.209
C 2.913 1.486 0.866
C 1.006 1.353 2.243
H -3.236 -1.707 0.724
H -3.464 -1.944 -1.023
H -3.181 -3.344 0.025
H -1.013 -2.551 0.430
H 0.184 -1.279 -1.920
H -0.687 1.598 -1.275
H 2.407 0.860 -0.052
H 3.331 0.739 1.543
H 3.615 2.168 0.397
H 1.328 1.809 3.186
H 1.237 0.287 2.270
H -0.062 1.510 2.131

Product (Å), at -1.13 eV:
C -3.665 -2.256 -0.928
N -2.223 -2.433 -1.041
O -1.610 -1.203 -0.610
C -0.782 -0.735 -1.600
Br -1.834 0.158 -3.012
C 0.178 0.253 -0.951
Cl 1.328 0.862 -2.226
O 0.852 -0.404 0.033
N 2.315 1.466 1.446
C 3.265 2.038 0.835
C 2.099 1.780 2.847
H -3.967 -1.878 0.051
H -3.997 -1.572 -1.702
H -4.118 -3.231 -1.099
H -1.921 -3.081 -0.322
H -0.251 -1.533 -2.110
H -0.344 1.146 -0.611
H 1.361 0.255 0.561
H 3.931 2.759 1.316
H 3.422 1.814 -0.214
H 1.149 2.304 2.945
H 2.902 2.394 3.265
H 2.017 0.851 3.409

Changing bonds at start, saddle and product (Å; atoms numbered as listed): O8–N9 1.45, 2.13, 2.76; C10–H18 1.09, 1.22, 2.62; O8–H18 2.57, 1.48, 0.99